Loss of isocyanic acid, calculated (electronic energies, gas phase; closed-shell steps only)

(barrier; kJ/mol)
C=CC(N)(F)OC#N | C=CC(=N)F.N=C=O | 44 ± 2
N#COC(=O)C1CCCC1 | N=C=O.O=C=C1CCCC1 | 144 ± 3
C=C(C)N(C)N=C=O | C=NC(=C)C.N=C=O | 231 ± 9
CC(C)(C)COC=N | CC(C)(C)C.N=C=O | 374 ± 9
C=C(Cl)C(=N)O | C=CCl.N=C=O | 343 ± 2
N=CON1C=CCC1 | C1=NCCC1.N=C=O | 133 ± 3
C=CC#CNC(N)=O | C=CC#CN.N=C=O | 222 ± 2
N#COC1=NCCP1 | C1=NCCP=1.N=C=O | 246 ± 2